[R]CN=C=N with formonitrile oxide ([3+2] cycloaddition): computed barriers for 8 substituents R (gas phase, electronic energies; relative to separate molecules; lowest routes found; machine-learned potential, ±0.03 eV)

R = amino: C#[N+][O-].N=C=NCN → NC/N=c1/[nH]cno1

R,barrier relative to R = H / eV,reaction energy / eV
amino,-0.06,-2.24
cyclobutyl,-0.04,-2.25
H,0.00,-2.26
tert-butyl,0.02,-2.26
2-furyl,0.02,-2.27
carboxymethyl,0.03,-2.25
methylsulfinyl,0.08,-2.22
aminomethyl,0.09,-2.27
(R = H: 0.79 eV)